Substituent effects on [R]CC(O)(OC)c1ccccc1 (loss of methanol), computed (gas phase, no zero-point energy; products apart; lowest routes found; ±0.5 kcal/mol)

R = bromo: COC(O)(CBr)c1ccccc1 → CO.O=C(CBr)c1ccccc1

| R | barrier (kcal/mol) | reaction energy (kcal/mol) |
|---|---|---|
| H | 42.7 | 9.0 |
| bromo | 44.2 | 10.2 |
| vinyl | 45.1 | 11.7 |
| allyl | 46.9 | 8.8 |
| formyl | 47.1 | 12.3 |